Computed reactions, easiest found (gas phase, no zero-point energy; products apart; closed-shell steps only)

Reactant: CC=C=COC(C)=O
Product: C#CC(C)OC(C)=O
Barrier: 177 ± 2 kJ/mol
Reaction energy: -4 ± 1 kJ/mol

Reactant: CC=C=COC(C)=O
Product: C/C=C\C=O.C=C=O
Barrier: 225 ± 1 kJ/mol
Reaction energy: +55 ± 1 kJ/mol

Reactant: CC=C=COC(C)=O
Product: CC(=O)OC1=CC1C
Barrier: 275 ± 1 kJ/mol
Reaction energy: +89 ± 1 kJ/mol

Reactant: CC=C=COC(C)=O
Product: CC#CC=O.CC=O
Barrier: 311 ± 1 kJ/mol
Reaction energy: +114 ± 1 kJ/mol

Reactant: CC=C=COC(C)=O
Product: C=C=O.CC=C=CO
Barrier: 313 ± 1 kJ/mol
Reaction energy: +153 ± 1 kJ/mol

Reactant: COCC=C=CCCC#N
Product: C=C/C=C\CCC#N.C=O
Barrier: 192 ± 3 kJ/mol
Reaction energy: -19 ± 3 kJ/mol

Reactant: COCC=C=CCCC#N
Product: C=CC#CCCC#N.CO
Barrier: 285 ± 3 kJ/mol
Reaction energy: +56 ± 3 kJ/mol

Reactant: COCC=C=CCCC#N
Product: COC/C=C/C=C\CC#N
Barrier: 386 ± 9 kJ/mol
Reaction energy: -53 ± 3 kJ/mol

Reactant: COCC=C=CCCC#N
Product: C#N.C=CC=C=CCOC
Barrier: 430 ± 3 kJ/mol
Reaction energy: +114 ± 3 kJ/mol

Reactant: C(=CCC1CCC1)=CC1CC1
Product: C=C(C)C=C=CCC1CCC1
Barrier: 298 ± 9 kJ/mol
Reaction energy: -52 ± 2 kJ/mol

Reactant: C(=CCC1CCC1)=CC1CC1
Product: C#CCCC1CCC1.C1=CC1
Barrier: 315 ± 2 kJ/mol
Reaction energy: +221 ± 2 kJ/mol

Reactant: C(=CCC1CCC1)=CC1CC1
Product: C=C(CC)CC=C=CC1CC1
Barrier: 332 ± 9 kJ/mol
Reaction energy: -25 ± 2 kJ/mol

Reactant: C=CCNC(O)OC
Product: C=CCNC=O.CO
Barrier: 149 ± 2 kJ/mol
Reaction energy: -5 ± 2 kJ/mol

Reactant: C=CCNC(O)OC
Product: C=CCN.COC=O
Barrier: 158 ± 2 kJ/mol
Reaction energy: +2 ± 2 kJ/mol

Reactant: C=CCNC(O)OC
Product: C=CC/N=C\OC.O
Barrier: 202 ± 2 kJ/mol
Reaction energy: +48 ± 2 kJ/mol

Reactant: C=CCNC(O)OC
Product: C=CC/N=C/OC.O
Barrier: 225 ± 2 kJ/mol
Reaction energy: +28 ± 2 kJ/mol

Reactant: C=CCNC(O)OC
Product: CO[C@H]1NC[C@H](C)O1
Barrier: 226 ± 2 kJ/mol
Reaction energy: -55 ± 2 kJ/mol

Reactant: C=CCNC(O)OC
Product: C=CC.COC(=N)O
Barrier: 242 ± 2 kJ/mol
Reaction energy: -11 ± 2 kJ/mol

Reactant: C=CCNC(O)OC
Product: C=CCOC.N=CO
Barrier: 320 ± 2 kJ/mol
Reaction energy: +56 ± 2 kJ/mol

Reactant: C=CCNC(O)OC
Product: CO[C@]1(O)NC[C@@H]1C
Barrier: 387 ± 2 kJ/mol
Reaction energy: -17 ± 2 kJ/mol